Lowest calculated barriers found (gas phase, no zero-point energy; relative to separate molecules)

reaction, barrier, reaction energy (kJ/mol)
FC(F)(F)C1CO1.Nc1ccccc1 >> OC(CNc1ccccc1)C(F)(F)F  186 ± 4  -138 ± 4
FC(F)(F)C1CO1.Nc1ccccc1 >> NC1=C[C@@H]([C@H]2O[C@@H]2C(F)(F)F)C=CC1  296 ± 4  25 ± 4
FC(F)(F)C1CO1.Nc1ccccc1 >> NC1=CCC=C[C@@H]1[C@@]1(C(F)(F)F)CO1  300 ± 4  35 ± 4
FC(F)(F)C1CO1.Nc1ccccc1 >> NC1=C[C@@H]([C@H]2O[C@H]2C(F)(F)F)C=CC1  307 ± 4  34 ± 4
FC(F)(F)C1CO1.Nc1ccccc1 >> NC1=CCC=C[C@@H]1[C@@H]1O[C@H]1C(F)(F)F  310 ± 4  25 ± 4
FC(F)(F)C1CO1.Nc1ccccc1 >> NC1=CCC=C[C@@H]1[C@H]1O[C@H]1C(F)(F)F  320 ± 4  37 ± 4
CC1N=[NH+][C-]=C1Cl >> CC1=NN[C]C1Cl  56 ± 2  -96 ± 2
CC1N=[NH+][C-]=C1Cl >> CC1(Cl)[C]NN=C1  117 ± 2  -86 ± 2
CC1N=[NH+][C-]=C1Cl >> C/C=N/NC#CCl  129 ± 2  -11 ± 2
CC1N=[NH+][C-]=C1Cl >> CC1N=NC=C1Cl  198 ± 2  -194 ± 2
C=C(C#CO)C1CN(O)S1 >> C=C(C#CO)C(S)CN=O  152 ± 9  -11 ± 3
C=C(C#CO)C1CN(O)S1 >> CC(=C=C=O)C1CN(O)S1  248 ± 3  -78 ± 3
C=C(C#CO)C1CN(O)S1 >> C=C(C=C=O)C1CN(O)S1  255 ± 3  -130 ± 3
C/C(BN)=C/O.CC(S)OCO >> C[C@@H](OCO)S[C@@H](O)[C@@H](C)BN  197 ± 4  -67 ± 4